Lowest calculated barriers found (electronic energies, gas phase; from a machine-learned potential, ±0.5 kcal/mol)

product, barrier, reaction energy (kcal/mol)

# BC1CNSC1=O
BOC1=CCNS1	7.3	-11.5  ([1,3] shift of a group)
[BH3-]C1C=[NH+]SC1=O	20.0	+12.3  ([1,3] hydrogen shift)
BC1=C([O-])S[NH2+]C1	45.9	+16.6  (hydrogen shift)
BC(=C=O)CNS	58.8	+10.1